Calculated reaction energies (gas phase, electronic energies; reactants and products apart; closed-shell steps only; from a machine-learned potential, ±0.03 eV)

reaction, reaction energy (eV)
CNCOC(F)ONCO>>CNCF.O=CONCO,-0.08
CNCOC(F)ONCO>>C=O.CNCOC(F)ON,0.89
CNCOC(F)ONCO>>CNCOC(O)F.NC=O,-2.04
CNCOC(F)ONCO>>C=NOC(F)OCNC.O,0.19
C=CCC(=C)C.CSN(C)CCl>>C=C(C)CC(C)CN(CCl)SC,-1.11
C=CCC(=C)C.CSN(C)CCl>>C=C(C)CCCCN(CCl)SC,-1.05